Easiest reactions found, calculated (gas phase, electronic energies; reactants and products apart; ±4 kJ/mol)

**COO.O=C1C=C(CF)C(=O)N1**
* COO.O=C1N=C(O)C=C1CF, activation energy 148 kJ/mol, reaction energy +81 kJ/mol